Lowest calculated barriers found (electronic energies, gas phase; products apart; closed-shell steps only)

product, reaction energy, barrier (kcal/mol)

# CCOCOC
C=C.COCO	18.3 ± 0.2	71.8 ± 0.2
C=O.CCOC	17.1 ± 0.2	77.8 ± 0.2
CC=O.COC	11.7 ± 0.2	79.5 ± 0.2
C.CCOC=O	-16.4 ± 0.2	88.6 ± 2.0
C.C=O.CC=O	15.4 ± 0.2	92.0 ± 0.2
CC.COC=O	-11.5 ± 0.2	97.6 ± 2.0
CCCOCO	-8.1 ± 0.2	110.0 ± 2.0
C=COCOC.[H][H]	35.0 ± 0.2	112.9 ± 0.3

# C#CCCOCOCN(C)C
C#CCCOC.CN(C)C=O	-8.8 ± 0.8	73.7 ± 0.8
CN(C)COCOC=C1CC1	1.4 ± 0.8	77.4 ± 0.8

# OCCOCOCOc1ccccc1
O=COCOCCO.c1ccccc1	-5.9 ± 0.6	101.9 ± 0.6

# C=C(C)COCOCCl
C=C(C)C.O=COCCl	-10.0 ± 0.6	49.7 ± 0.7
CC(C=O)CCOCCl	-15.7 ± 0.6	80.8 ± 0.7
C=C(C)COCCl.C=O	14.1 ± 0.6	80.9 ± 0.6
C=C(C)COC=O.CCl	-10.5 ± 0.6	86.1 ± 0.7
CC1(C)COC1OCCl	-5.8 ± 0.6	93.7 ± 0.6